Retro-[2+2] cycloaddition, calculated (gas phase, no zero-point energy; products apart; closed-shell steps only; machine-learned potential)

barrier, reaction energy in kcal/mol
O[C@]1(F)O[C@@H](Cl)O1 | O=C(O)F.O=CCl | 31.9 ± 0.5 | -15.7 ± 0.5
N[C@@]12C[C@@H]1C=N2 | C#N.NC1=CC1 | 59.1 ± 2.1 | 12.6 ± 0.4
C[C@@H](O)[C@@H]1O[C@H](O)C1(C)C | CC(C)=CO.CC(O)C=O | 59.1 ± 0.4 | 14.2 ± 0.4
CC[C@@]1(C)CN[C@@H]1Cl | C=C(C)CC.N=CCl | 64.5 ± 2.1 | 11.7 ± 0.6
C=C1C(=S)CC1N | C=C=C=S.C=CN | 45.8 ± 0.5 | 35.1 ± 0.5
CCOCOC1(C)OCO1 | C=O.CCOCOC(C)=O | 29.5 ± 0.4 | -8.2 ± 0.4
CC1(OCl)CON1CF | C/C(=N\CF)OCl.C=O | 41.3 ± 2.1 | -27.9 ± 0.7
CCCC1(O)C=NC1 | C#N.C=C(O)CCC | 54.5 ± 2.1 | -5.6 ± 0.6
C[C@@]1(Cl)C[C@]12C(=S)O[C@@H]2F | CC1(Cl)CC1=C=S.O=CF | 49.1 ± 0.8 | 20.0 ± 0.7
C[C@]1(Br)CO[C@@]1(C)S | C=C(C)Br.CC(=O)S | 66.2 ± 0.6 | -3.6 ± 0.6